Loss of hydrogen fluoride: 13 computed examples (electronic energies, gas phase; products apart; closed-shell steps only; ±0.6 kcal/mol)

(reaction energy; kcal/mol)
- N[C@H]1C[C@](O)(F)C1 → F.NC1C=C(O)C1: 22.2
- C#CC[C@@](C)(O)[C@@](C)(O)F → C#CCC(C)(O)C(C)=O.F: 10.0
- C[C@@H]1SCC=C[C@]1(O)F → CC1SCC=CC1=O.F: 4.8
- C/C(F)=C(\C)[SiH3] → CC1=C(C)[SiH2]1.F: 24.9
- CC(N)(C=O)NCF → C=NC(C)(N)C=O.F: 14.3
- CNC(C)(F)F → C/N=C(/C)F.F: 15.5
- C=C(C/C=N/OC)C(C)F → C=CC(=C)C/C=N/OC.F: 11.7
- C[C@@H]1SCC=C[C@]1(O)F → CC1SC=CC=C1O.F: 10.3
- CN1NC[C@@](C)(F)[C@H]1N → C=C1CNN(C)C1N.F: 18.2
- N=C1CCOCC1F → F.N=C1C=COCC1: 5.0
- CN1NC[C@@](C)(F)[C@H]1N → CC1=C(N)N(C)NC1.F: 11.4
- CCOC(F)(CC)CP → C/C=C(/CP)OCC.F: 20.2
- C/C(NN(C)C)=C(\C)N(O)F → CC(=N/O)/C(C)=N/N(C)C.F: -41.1